Calculated reactions, lowest barriers found (gas phase, electronic energies; reactants and products apart; closed-shell steps only)

Start: C[C@@H]1[C@](C)(O)[C@]1(N)CCl
1. CC(=O)[C@@H](C)[C@@H](N)CCl; ΔE -19.2 ± 0.6 kcal/mol, activation energy 70.6 ± 0.6 kcal/mol

* * *

Start: CCC1=COCC(C)C1(C)C
1. C=CC.CCC(C=O)=C(C)C; ΔE +24.3 ± 0.5 kcal/mol, activation energy 55.5 ± 0.4 kcal/mol  (retro-[4+2] cycloaddition)
2. CC[C@@]1(C=O)C[C@@H](C)C1(C)C; ΔE +6.2 ± 0.4 kcal/mol, activation energy 71.2 ± 2.0 kcal/mol  ([1,3] shift of a group)
3. C=C(C)C(C)(C)C(C=O)CC; ΔE +6.5 ± 0.5 kcal/mol, activation energy 75.0 ± 0.4 kcal/mol
4. C/C=C\O/C=C(/CC)C(C)C; ΔE +20.4 ± 0.4 kcal/mol, activation energy 92.6 ± 2.1 kcal/mol

* * *

Start: CCC(CC)CO
1. C=C(CC)CC.O; ΔE +9.1 ± 0.3 kcal/mol, activation energy 72.1 ± 0.3 kcal/mol  (loss of water)
2. C/C=C/CC.CO; ΔE +23.7 ± 0.3 kcal/mol, activation energy 88.1 ± 2.0 kcal/mol  (loss of methanol)
3. C=O.CCCCC; ΔE +18.1 ± 0.3 kcal/mol, activation energy 90.6 ± 0.3 kcal/mol  (loss of formaldehyde)
4. CCC(C=O)CC.[H][H]; ΔE +22.8 ± 0.3 kcal/mol, activation energy 92.2 ± 0.3 kcal/mol  (loss of hydrogen)
5. CCC1CCC1.O; ΔE +14.6 ± 0.3 kcal/mol, activation energy 101.8 ± 2.0 kcal/mol  (loss of water)
6. CCC1CCOC1.[H][H]; ΔE +26.7 ± 0.3 kcal/mol, activation energy 111.7 ± 0.3 kcal/mol  (loss of hydrogen)

* * *

Start: C=CO/C(=C\S)[SiH](C)C
1. C[SiH](C)C1=CSCCO1; ΔE -20.0 ± 0.6 kcal/mol, activation energy 53.1 ± 2.1 kcal/mol
2. C[SiH](C)/C(=C/S)CC=O; ΔE -17.3 ± 0.6 kcal/mol, activation energy 65.8 ± 0.6 kcal/mol  ([1,3] shift of a group)
3. C#C.C[SiH](C)C(=O)CS; ΔE +28.0 ± 0.6 kcal/mol, activation energy 67.0 ± 0.6 kcal/mol  (loss of acetylene)
4. C[SiH](C)[C@@]12O[C@@H]1C[C@@H]2S; ΔE +10.2 ± 0.6 kcal/mol, activation energy 72.8 ± 2.1 kcal/mol

* * *

Start: COC(=O)C1=CCN=C1
1. COC(=O)C1=CN=CC1; ΔE +0.3 ± 0.6 kcal/mol, activation energy 26.4 ± 0.6 kcal/mol  ([1,5] hydrogen shift)
2. COC(=O)c1cc[nH]c1; ΔE -17.6 ± 0.6 kcal/mol, activation energy 33.9 ± 0.6 kcal/mol  ([1,5] hydrogen shift)
3. C=O.O=C=C1C=NCC1; ΔE +39.0 ± 0.6 kcal/mol, activation energy 67.8 ± 0.6 kcal/mol  (loss of formaldehyde)
4. [C-]#[N+]C/C=C/C(=O)OC; ΔE +23.4 ± 0.6 kcal/mol, activation energy 85.0 ± 0.6 kcal/mol

* * *

Start: COON1CC=CN1
1. COO.c1cn[nH]c1; ΔE -43.1 ± 0.6 kcal/mol, activation energy 22.7 ± 0.6 kcal/mol
2. COC(C=N)CN=O; ΔE -50.1 ± 0.6 kcal/mol, activation energy 32.9 ± 2.1 kcal/mol

* * *

Start: C=CNP.CC(=O)COP
1. CC(O)(C/C=N\P)COP; ΔE -11.3 ± 0.7 kcal/mol, activation energy 32.4 ± 0.7 kcal/mol  (addition)
2. C=CNPC(C)(O)COP; ΔE -13.3 ± 0.7 kcal/mol, activation energy 34.7 ± 0.7 kcal/mol  (addition)
3. C/C(=C\OP)OC(C)NP; ΔE -3.4 ± 0.7 kcal/mol, activation energy 34.9 ± 0.7 kcal/mol  (addition)
4. C=C(COP)OC(C)NP; ΔE -5.4 ± 0.7 kcal/mol, activation energy 37.4 ± 0.7 kcal/mol  (addition)
5. C=CN(P)C(C)(O)COP; ΔE -6.6 ± 0.7 kcal/mol, activation energy 46.3 ± 0.7 kcal/mol  (addition)
6. C/C(=C\OP)OCCNP; ΔE +3.9 ± 0.7 kcal/mol, activation energy 51.3 ± 0.7 kcal/mol  (addition)
7. C=C(COP)OCCNP; ΔE +3.9 ± 0.7 kcal/mol, activation energy 53.0 ± 0.7 kcal/mol  (addition)

* * *

Start: CC[C@@H]1[C@@H](C)BCN1N
1. CC[C@H]1N=CB[C@@H]1C.N; ΔE -11.1 ± 0.6 kcal/mol, activation energy 49.2 ± 0.6 kcal/mol  (loss of ammonia)

* * *

Start: COC(N)C(=O)C#C/C=N/N
1. COC(N)C(=O)C#CC#N.N; ΔE -14.2 ± 0.8 kcal/mol, activation energy 57.4 ± 0.8 kcal/mol  (loss of ammonia)
2. COC(N)C(O)=C=C=C=NN; ΔE +25.7 ± 0.8 kcal/mol, activation energy 69.0 ± 0.8 kcal/mol  ([1,5] hydrogen shift)

* * *

Start: O=C1C2=C(C(=S)Cl)ONC12
1. O=c1sc(Cl)c2o[nH]cc1-2; ΔE -69.8 ± 0.7 kcal/mol, activation energy 4.2 ± 2.1 kcal/mol  ([1,5] shift of a group)
2. N=CC(=C=O)C(=O)C(=S)Cl; ΔE -93.4 ± 0.7 kcal/mol, activation energy 5.2 ± 0.7 kcal/mol

* * *

Start: CC(C)C1NCN1C
1. C=NC.CC(C)C=N; ΔE +6.2 ± 0.6 kcal/mol, activation energy 46.9 ± 0.6 kcal/mol  (retro-[2+2] cycloaddition)
2. C/N=C\C(C)C.C=N; ΔE +10.5 ± 0.6 kcal/mol, activation energy 52.2 ± 0.6 kcal/mol  (retro-[2+2] cycloaddition)
3. C/N=C/C(C)C.C=N; ΔE +6.7 ± 0.6 kcal/mol, activation energy 55.7 ± 2.1 kcal/mol  (retro-[2+2] cycloaddition)

* * *

Start: C[C@@H](CS)[C@H]1NCO1
1. C=O.CC(C=N)CS; ΔE +3.1 ± 0.6 kcal/mol, activation energy 39.5 ± 0.6 kcal/mol  (retro-[2+2] cycloaddition)
2. C=N.CC(C=O)CS; ΔE +1.2 ± 0.6 kcal/mol, activation energy 42.0 ± 0.6 kcal/mol  (retro-[2+2] cycloaddition)